Isomers, calculated energies in kcal/mol (gas phase, no zero-point energy; best shapes found; ±0.6 kcal/mol)

| isomer | energy |
|---|---|
| C/C=C/NC(=O)C1=CC1 | 0.0 |
| CC1[CH-][NH+]=C(C2=CC2)O1 | 44.0 |
| C[C@H]1O[C]C2(C=C2)[C@@H]1N | 53.7 |
| CC(C=N)OC1C2=C1C2 | 72.1 |
| CC(C=N)O[C]C1=CC1 | 73.3 |

| isomer | energy |
|---|---|
| C/C(=N/N)C(N)(S)Cl | 0.0 |
| CC(=S)C(N)(Cl)NN | 3.7 |
| C[C@]1(S)N(N)[C@]1(N)Cl | 15.9 |
| CC(=S)N(N)[C-]([NH3+])Cl | 37.6 |